Easiest reactions found, calculated (gas phase, electronic energies; reactants and products apart; closed-shell steps only)

reaction, barrier, reaction energy (kJ/mol)
CCCC(C)(CCSN)OC>>C=C(CCC)CCSN.CO,284 ± 3,75 ± 3
CCCC(C)(CCSN)OC>>CCC/C(C)=C\CSN.CO,316 ± 3,69 ± 3
CCC1(C)C=CC1>>C=C/C=C(/C)CC,153 ± 1,-49 ± 1
CCC1(C)C=CC1>>C=C/C=C(\C)CC,159 ± 1,-49 ± 1
CCC1(C)C=CC1>>CC.CC1=CC=C1,391 ± 9,235 ± 1
CCC1(C)C=CC1>>C.CCC1=CC=C1,398 ± 9,225 ± 1
C/N=C(/CO)SCC=O>>CN1OCCS/C1=C\O,257 ± 3,139 ± 3
C/N=C(/CO)SCC=O>>CN/C(=C/O)SCC=O,257 ± 3,13 ± 3
C/N=C(/CO)SCC=O>>C=NC(=S)CO.CC=O,277 ± 3,69 ± 3
C/N=C(/CO)SCC=O>>CN1OC=CSC1CO,298 ± 3,149 ± 3
C/N=C(/CO)SCC=O>>C/N=C(\S)CO.C=C=O,299 ± 9,69 ± 3
C/N=C(/CO)SCC=O>>C/N=C(/COC=O)SC,301 ± 3,-45 ± 3
C[C@H]1C[C@@H](F)[C@@]1(N)CCl>>C[C@@H]1CC(=N)[C@H](F)C1.Cl,198 ± 3,-12 ± 3
C[C@H]1C[C@@H](F)[C@@]1(N)CCl>>C[C@H]1C[C@H]1[C@@](N)(F)CCl,268 ± 3,12 ± 3
C[C@H]1C[C@@H](F)[C@@]1(N)CCl>>CCCC(F)C(=N)CCl,372 ± 3,-24 ± 3
C[C@H]1C[C@@H](F)[C@@]1(N)CCl>>CC(CCF)C(=N)CCl,382 ± 3,-18 ± 3
CC1=C(C)C(C)SB1>>C=C/C(C)=C(/C)BS,329 ± 2,98 ± 2
CC1=C(C)C(C)SB1>>C[C@H]1BS[C@@H]2C[C@]12C,360 ± 3,75 ± 2
CC(C)(C)C1(C)N=C1F>>CC(C)(C)C(C)(F)C#N,146 ± 3,-167 ± 3
CC(C)(C)C1(C)N=C1F>>C/C(=N/[C]F)C(C)(C)C,164 ± 3,36 ± 3
CC(C)(C)C1(C)N=C1F>>C=C(C(=N)F)C(C)(C)C,201 ± 9,-129 ± 3
CC(C)(C)C1(C)N=C1F>>CC1=NC1(F)C(C)(C)C,371 ± 3,-49 ± 3
Fc1cncs1.OC1(F)C=NC1>>O[C@]1(F)C=N[C@@H]1[C@@H]1N=CS[C@H]1F,175 ± 4,-95 ± 4
Fc1cncs1.OC1(F)C=NC1>>O[C@]1(F)C=N[C@H]1[C@@H]1N=CS[C@H]1F,182 ± 4,-71 ± 4
Fc1cncs1.OC1(F)C=NC1>>O[C@]1(F)C=N[C@@H]1[C@H]1N=CS[C@@H]1F,187 ± 4,-87 ± 4
Fc1cncs1.OC1(F)C=NC1>>F[C@]1(O[C@@]2(F)C=NC2)C=NCS1,225 ± 4,-19 ± 4
C=C=CCC=C.CCOC(=O)Br>>C=C=C/C=C/CC(O)(Br)OCC,175 ± 4,-35 ± 4
C=C=CCC=C.CCOC(=O)Br>>C=C/C=C/C(=C)C(O)(Br)OCC,190 ± 4,-87 ± 4
C=C=CCC=C.CCOC(=O)Br>>C#C[C@H](CC=C)[C@@](O)(Br)OCC,192 ± 4,-14 ± 4
C=C=CCC=C.CCOC(=O)Br>>C=CCC#CCOC(Br)OCC,243 ± 4,51 ± 4
C=C=CCC=C.CCOC(=O)Br>>C#C[C@H](CC=C)O[C@@H](Br)OCC,248 ± 4,60 ± 4
CC1=CN(N)CC1>>CC1C=[N+](N)[CH-]C1,267 ± 2,140 ± 2
CC1=CN(N)CC1>>CC1C=[N+]([NH-])CC1,289 ± 2,43 ± 2
CC1=CN(N)CC1>>CC1=CN=CC1.N,308 ± 2,-58 ± 2
CCC(C)(S)S.CO[SiH2]CCl>>CO[Si@H](CCl)[C@@H](C)C(C)(S)S.[H][H],320 ± 3,26 ± 3
COC(C)C(O)(O)CO>>COC(C)C(=O)CO.O,194 ± 2,41 ± 2
COC(C)C(O)(O)CO>>C=CC(O)(O)CO.CO,287 ± 2,80 ± 2
COC(C)C(O)(O)CO>>COC(C)/C(O)=C\O.O,322 ± 2,87 ± 2
OCC1(C(O)F)CC1>>F.O=CC1(CO)CC1,181 ± 2,38 ± 2
OCC1(C(O)F)CC1>>CC[C@]1(CO)O[C@H]1F,281 ± 2,39 ± 2
OCC1(C(O)F)CC1>>CC[C@]1([C@H](O)F)CO1,328 ± 2,28 ± 2
OCC1(C(O)F)CC1>>CC/C(=C/O)C(O)F,344 ± 9,-30 ± 2
OCC1(C(O)F)CC1>>OC(F)C1(O)CCC1,387 ± 2,-7 ± 2
OCC1(C(O)F)CC1>>OC[C@]1(O)CC[C@H]1F,421 ± 2,10 ± 2